Lowest calculated barriers found (electronic energies, gas phase; products apart)

CC(C)NC(=O)O

| product | reaction energy (kJ/mol) | barrier (kJ/mol) |
|---|---|---|
| CC(C)N.O=C=O | +22 ± 2 | 181 ± 2 |
| CC(C)N=C(O)O | +85 ± 2 | 219 ± 2 |
| CC(C)N=C=O.O | +94 ± 2 | 244 ± 2 |
| C=CC.N=C(O)O | +168 ± 2 | 266 ± 2 |
| CC(C)OC(=N)O | +88 ± 2 | 322 ± 2 |
| C=CC.NC(=O)O | +90 ± 2 | 340 ± 2 |
| C.C/C=N\C(=O)O | +115 ± 2 | 423 ± 2 |

CCN(O)C(=O)O

| product | reaction energy (kJ/mol) | barrier (kJ/mol) |
|---|---|---|
| CCNO.O=C=O | 0 ± 2 | 163 ± 2 |
| C/C=N\C(=O)O.O | -83 ± 2 | 296 ± 2 |
| C=C.O=C(O)NO | +106 ± 2 | 345 ± 2 |
| CC=N.O=C(O)O | -97 ± 2 | 347 ± 2 |

C=CCN(OC)C(=O)O

| product | reaction energy (kJ/mol) | barrier (kJ/mol) |
|---|---|---|
| C=CCNOC.O=C=O | -2 ± 3 | 161 ± 3 |
| C=CCN=C(O)O.C=O | -28 ± 3 | 242 ± 3 |
| CON1CC(C)OC1=O | -47 ± 3 | 244 ± 3 |
| C=C/C=N\C(=O)O.CO | -75 ± 3 | 274 ± 3 |
| C=C=C.CON=C(O)O | +173 ± 3 | 306 ± 3 |
| CON1CCCOC1=O | -24 ± 3 | 306 ± 3 |

CC(C)N(C(=O)O)c1ccc(Cl)cc1

| product | reaction energy (kJ/mol) | barrier (kJ/mol) |
|---|---|---|
| CC(C)Nc1ccc(Cl)cc1.O=C=O | -2 ± 4 | 169 ± 4 |
| CC(C)N1C(=O)O[C@H]2C=C(Cl)C=C[C@@H]21 | +142 ± 4 | 370 ± 4 |